[4+2] cycloaddition: 6 computed examples (gas phase, no zero-point energy; relative to separate molecules; from a machine-learned potential, ±0.9 kcal/mol)

barrier, reaction energy in kcal/mol
C=c1ocn/c1=C\Cl.NCC=S → NC[C@H]1SCc2ocnc2[C@@H]1Cl: 3.8, -52.8
C#CC=C=NC.O=C(F)/C=C\F → CN=C=CC1=CC(F)C=C(F)O1: 21.0, -39.0
CC1C(=S)N1C.Oc1cnco1 → C[C@H]1N(C)[C@@]12S[C@@H]1N=C[C@@]2(O)O1: 22.3, -12.7
C=C=C=C1CC1.O=CC(F)CF → FC[C@H](F)[C@@H]1CC#CC2(CC2)O1: 23.4, -7.1
C=C/C=C/CO.Cc1cc(=N)cns1 → CC1=C[C@]2(C=NS1)NCC=C[C@H]2CO: 29.1, -20.4
C=C/C=C/CO.Cc1cc(=N)cns1 → CC1=CC(=N)[C@H]2CC=C[C@H](CO)N2S1: 30.6, -25.9